Computed activation energies (gas phase, electronic energies; closed-shell steps only)

reactant: C=NC(O)(CC)C(=C)C
product: C=C(C)C(=O)CC.C=N
barrier: 44.0 ± 0.6 kcal/mol

reactant: C=NC(O)(CC)C(=C)C
product: C#N.CCC(O)=C(C)C
barrier: 45.0 ± 0.6 kcal/mol

reactant: C=NC(O)(CC)C(=C)C
product: C=C.C=C(C)/C(O)=N/C
barrier: 53.3 ± 0.6 kcal/mol

reactant: C=NC(O)(CC)C(=C)C
product: C=C1CCNC1(O)CC
barrier: 61.0 ± 0.6 kcal/mol

reactant: C=NC(O)(CC)C(=C)C
product: C#CC.CC/C(O)=N/C
barrier: 66.3 ± 0.7 kcal/mol

reactant: C=NC(O)(CC)C(=C)C
product: C=NC(=O)C(=C)C.CC
barrier: 83.9 ± 0.6 kcal/mol

reactant: C=NC(O)(CC)C(=C)C
product: C=CC.C=NC(=O)CC
barrier: 84.4 ± 0.7 kcal/mol

reactant: C=C1C[C@@H](N)[C@H]1SN
product: C/C(=C\SN)CC=N
barrier: 38.5 ± 0.6 kcal/mol

reactant: C=C1C[C@@H](N)[C@H]1SN
product: CC1=CC(N)C1.N=S
barrier: 45.3 ± 0.6 kcal/mol

reactant: C=C1C[C@@H](N)[C@H]1SN
product: C=C1CC(N)C1=S.N
barrier: 54.6 ± 0.6 kcal/mol

reactant: C=C1C[C@@H](N)[C@H]1SN
product: C=C1C=CC1SN.N
barrier: 62.8 ± 0.6 kcal/mol

reactant: CSC([O-])C(=O)CCN
product: COC([S-])C(=O)CCN
barrier: 58.7 ± 0.6 kcal/mol

reactant: C=C(C)C(=C=N)CCC
product: CCCC1=C(C)CC1=N
barrier: 34.8 ± 0.6 kcal/mol

reactant: C=C(C)C(=C=N)CCC
product: C=C(C)C1(CCC)C=N1
barrier: 64.4 ± 0.7 kcal/mol

reactant: CC(=O)C([O-])C(C)=O
product: C=C([O-])C(O)C(C)=O
barrier: 15.9 ± 0.3 kcal/mol

reactant: CC(=O)C([O-])C(C)=O
product: CC(=O)C(C)([O-])C=O
barrier: 20.7 ± 0.3 kcal/mol

reactant: CC(=O)C([O-])C(C)=O
product: CC(=O)O/C(C)=C/[O-]
barrier: 42.6 ± 0.3 kcal/mol

reactant: CC(=O)C([O-])C(C)=O
product: CC(=O)/C(O)=C(/C)[O-]
barrier: 45.6 ± 0.4 kcal/mol

reactant: CC(=O)C([O-])C(C)=O
product: CC(=O)/C(O)=C(\C)[O-]
barrier: 45.6 ± 0.4 kcal/mol

reactant: CN(C)C1C=CN=C1O
product: CN(C)C1=C(O)N=CC1
barrier: 32.8 ± 0.6 kcal/mol

reactant: CN(C)C1C=CN=C1O
product: CN(C)C1(O)C=CC=N1
barrier: 33.5 ± 0.6 kcal/mol

reactant: CN(C)C1C=CN=C1O
product: CN(C)C1=CC=NC1O
barrier: 36.4 ± 0.6 kcal/mol

reactant: CN(C)C1C=CN=C1O
product: CN(C)C1C=CNC1=O
barrier: 42.1 ± 0.6 kcal/mol

reactant: CN(C)C1C=CN=C1O
product: CN(C)C1C=NC(O)=C1
barrier: 55.9 ± 0.6 kcal/mol